Isomers, calculated energies in kcal/mol (gas phase, no zero-point energy; best shapes found; ±0.6 kcal/mol)

CSCc1cccc(N[N+](=O)[O-])c1  0.0
CSCc1cccc(/N=[N+](\[O-])O)c1  6.7
CSCC1=CC=CC(=N)C1ON=O  11.8
CSCc1cccc(O[N+](=N)[O-])c1  13.9

O=C1NNCC(F)O1  0.0
N=CC(F)OC(=N)O  3.2
O=C1NNC(CF)O1  4.0
O=CCNNC(=O)F  6.1
O=C(O)NN/C=C/F  12.3
OC1=NNCC(F)O1  12.3
O=C=NNCC(O)F  17.1
O[C@@]12NN1C[C@@H](F)O2  30.2
O=C1[NH2+]N[CH-]C(F)O1  83.4

N#C[C@@]1(N)S[C@H]1CBr  0.0
N#CC(N)(S)/C=C/Br  8.1
N=C1SC1(N)/C=C/Br  18.8
N#CC([NH3+])([S-])/C=C/Br  29.4

C[C@@H]1C[C@H](C(N)N)OCO1  0.0
C[C@@H]1C[C@@H](N)[C@H](N)OCO1  2.2
COC(CC(C)=O)C(N)N  7.4
CC(CC=C(N)N)OCO  8.9